Isomers by computed energy, kJ/mol (gas phase, no zero-point energy; best shapes found)

C[SiH2]OC1=CC=NC1  0
C[SiH2]C1C=NCC1=O  61 ± 2
C[SiH2]C1=C(O)CN=C1  79 ± 2
C[SiH2]C1C=NC=C1O  98 ± 2
C/[SiH]=C\C=N/CC=O  240 ± 2

COC(=O)C(C)C  0
CC(C)C(=O)CO  39 ± 1
CC(C)C(O)C=O  55 ± 1
CC(C)C1(O)CO1  122 ± 1

C#C/C(=C/N=S)NC  0
C=C=C(C#[N+][S-])NC  0
C#C/C(=C\N=S)NC  17 ± 9
C#CC(=C=NS)NC  59 ± 9

C=C(CO)N=S  0
SCC1=NOC1  57 ± 9
C=C1CON1S  136 ± 9
C=C(C[O-])N=[SH+]  191 ± 9